Computed reactions and barriers (gas phase, no zero-point energy; products apart; closed-shell steps only; from a machine-learned potential)

CO[C@@:1]12C(=S)C[C@@H]([CH2:2]1)[CH2:3]2 → CO[C:1]1=[CH:2]C([CH3:3])CC1=S (rearrangement): broken C1-C3, C2-H4; formed C3-H4; reaction energy -75 ± 3 kJ/mol   Ea = 237 ± 9 kJ/mol

CO[C@]12C[C@H](C1)[CH2:1]C2=[S:2] → CO[C@]12C[C@H](C1)[CH:1]=C2[SH:2] (rearrangement): broken C1-H3; formed S2-H3; reaction energy +63 ± 3 kJ/mol   Ea = 263 ± 3 kJ/mol

CO[C@@]12C[C@@H:2]([CH2:1]1)[CH2:3]C2=[S:4] → COC1(C(=[CH2:3])[SH:4])C[CH:2]=[CH:1]1 (rearrangement): broken C1-H5, C2-C3; formed S4-H5; reaction energy +84 ± 3 kJ/mol   Ea = 291 ± 9 kJ/mol

CO[C@:1]12C[C@H](C[C:3]1=S)[CH2:2]2 → CO[C:1]1=[CH:2]C(C[CH:3]=S)C1 (rearrangement): broken C1-C3, C2-H4; formed C3-H4; reaction energy +57 ± 3 kJ/mol   Ea = 322 ± 9 kJ/mol

C=[C:1]=C(C)C1(C)CC[NH:2]1 → C=[C:1]1[C-](C)C2(C)CC[NH+:2]21 (ring closure (ring of 4)): formed C1-N2; reaction energy +156 ± 3 kJ/mol   Ea = 191 ± 3 kJ/mol

C[C:2](=C=[CH2:1])[C:3]1(C)CC[NH:4]1 → C[C:2]#C[CH3:1].C[C:3]1=[N:4]CC1 (fragmentation): broken C2-C3, N4-H5; formed C1-H5; reaction energy +63 ± 3 kJ/mol   Ea = 196 ± 3 kJ/mol

C=C=C(C)[C:1]1(C)[CH2:2][CH2:3][NH:4]1 → C=C=C(C)[C:1](C)=[NH:4].[CH2:2]=[CH2:3] (retro-[2+2] cycloaddition): broken C1-C2, C3-N4; reaction energy +33 ± 3 kJ/mol   Ea = 250 ± 9 kJ/mol

C=C=C(C)[C:1]1(C)[CH2:2][CH2:3][NH:4]1 → C=C=C(C)[C:1](C)=[CH2:2].[CH2:3]=[NH:4] (retro-[2+2] cycloaddition): broken C1-N4, C2-C3; reaction energy +54 ± 3 kJ/mol   Ea = 263 ± 9 kJ/mol